[1,3] shift of a group, calculated (electronic energies, gas phase; closed-shell steps only; machine-learned potential)

(reaction energy, barrier; eV)
- O=C(N=C=S)OCF → O=C=NC(=S)OCF: 0.32 ± 0.02, 1.75 ± 0.02
- C=C(C)[C@H]1S[C@@H]1CC → CCC1C=C(C)CS1: -0.67 ± 0.02, 2.12 ± 0.09
- CC1=CSSC1(C)C → CC1(C)SC1(C)C=S: 0.70 ± 0.02, 2.34 ± 0.09
- C/C=C1/CC(F)O1 → C[C@H]1C(=O)C[C@@H]1F: -0.47 ± 0.02, 2.41 ± 0.09
- COCN=C=N → COCNC#N: -0.20 ± 0.02, 2.63 ± 0.02
- CC(C=C=N)(CF)CF → C/C(=C/C(=N)CF)CF: -0.38 ± 0.03, 3.96 ± 0.03